Computed activation energies (gas phase, no zero-point energy; relative to separate molecules; closed-shell steps only; from a machine-learned potential)

Start: C=CC/C=C/Br.N=C/C(S)=C/O

| product | barrier (kcal/mol) | kind |
|---|---|---|
| C=CCC[C@H](Br)[C@@H](O)C(=S)C=N | 21.7 ± 0.8 | addition |

Start: CN(C)SCC=O

| product | barrier (kcal/mol) | kind |
|---|---|---|
| C=S.CN(C)C=O | 42.3 ± 0.5 |  |
| CN(C)S/C=C/O | 66.7 ± 0.5 | [1,3] hydrogen shift |
| CN(C)S/C=C\O | 66.9 ± 0.5 | [1,3] hydrogen shift |
| CN(C)SC1CO1 | 74.3 ± 0.6 |  |

Start: C=C1NCCN=C1N(C)C

| product | barrier (kcal/mol) | kind |
|---|---|---|
| CC1=NCCN=C1N(C)C | 59.3 ± 0.7 | [1,3] hydrogen shift |
| CC1=C(N(C)C)N=CCN1 | 61.3 ± 0.7 | [1,5] hydrogen shift |
| C=C=C(N=C)N(C)C.C=N | 78.4 ± 0.7 | retro-[4+2] cycloaddition |
| C=NC(=C)/C(=N\C)N(C)C | 106.9 ± 0.7 |  |

Start: CC1(O)CCOCC1

| product | barrier (kcal/mol) | kind |
|---|---|---|
| CC1=CCOCC1.O | 71.9 ± 0.3 | loss of water |
| C=C1CCOCC1.O | 76.2 ± 0.4 | loss of water |
| C=CC(C)(O)CCO | 82.0 ± 0.3 |  |
| C.O=C1CCOCC1 | 88.1 ± 0.4 | loss of methane |
| CCOCCC(C)=O | 90.9 ± 0.3 |  |
| CCC(C)(O)CC=O | 93.5 ± 2.0 |  |
| CC1(CO)CCOC1 | 107.4 ± 0.3 |  |

Start: C[C@H](S)[C@@](C)(F)[C@@H](C=O)CBr

| product | barrier (kcal/mol) | kind |
|---|---|---|
| C[C@@H]1S[C@H](O)[C@@H](CBr)[C@]1(C)F | 37.5 ± 0.8 |  |
| C/C(=C(/C=O)CBr)C(C)S.F | 51.2 ± 0.8 | loss of hydrogen fluoride |
| Br.C=C(C=O)[C@](C)(F)[C@H](C)S | 56.6 ± 0.8 | loss of hydrogen bromide |
| C/C(S)=C(/C)C(C=O)CBr.F | 57.1 ± 0.8 | loss of hydrogen fluoride |
| C=C([C@@H](C=O)CBr)[C@H](C)S.F | 60.0 ± 0.8 | loss of hydrogen fluoride |
| C=C(F)C(C)S.O/C=C\CBr | 61.3 ± 0.8 |  |
| C[C@H](S)[C@@](C)(F)/C(=C\O)CBr | 71.1 ± 0.8 | [1,3] hydrogen shift |
| C=C[C@@](C)(F)[C@@H](C=O)CBr.S | 73.9 ± 0.8 | loss of hydrogen sulfide |

Start: CN1C=CC1(C)C

| product | barrier (kcal/mol) | kind |
|---|---|---|
| C/N=C/C=C(C)C | 26.9 ± 0.5 | ring opening |
| C/N=C\C=C(C)C | 41.8 ± 0.6 | ring opening |

Start: C[C@]1([C@@H](CF)N=O)CCN1

| product | barrier (kcal/mol) | kind |
|---|---|---|
| CC1=NCC1.O/N=C\CF | 28.2 ± 0.7 |  |
| C=C.CC(=N)C(CF)N=O | 57.7 ± 2.1 | retro-[2+2] cycloaddition |
| C=C(C)C(CF)N=O.C=N | 63.4 ± 2.1 | retro-[2+2] cycloaddition |

Start: O=C=C[C@H]1C[C@]2(O)CO[C@H]1C2

| product | barrier (kcal/mol) | kind |
|---|---|---|
| C#CO.O[C@]12C=C[C@H](C1)OC2 | 74.3 ± 0.4 |  |
| C[C@@H]1OCC(=O)C[C@@H]1C=C=O | 79.6 ± 0.4 |  |
| O=C=C[C@@H]1C=C[C@@](O)(CO)C1 | 81.9 ± 0.4 |  |
| C[C@H](C=C=O)[C@@H]1CC(=O)CO1 | 82.8 ± 0.5 |  |
| CO[C@H]1CC(=O)C[C@@H]1C=C=O | 84.9 ± 0.5 |  |
| C[C@]1(O)CO[C@H](C=C=C=O)C1 | 97.8 ± 0.5 |  |